Easiest reactions found, calculated (electronic energies, gas phase; relative to separate molecules; products apart, ions in contact; closed-shell steps only)

Reactions of COC[Si](C)(O)CO
  CO[Si](C)(O)CCO   ΔE = -196 ± 2 kJ/mol   activation energy 277 ± 2 kJ/mol
  COCC[Si](C)(O)O   ΔE = -207 ± 2 kJ/mol   activation energy 283 ± 9 kJ/mol
  C.COC[Si](=O)CO   ΔE = 172 ± 2 kJ/mol   activation energy 288 ± 2 kJ/mol  (loss of methane)
  COC[Si](C)([O-])[OH+]C   ΔE = 51 ± 2 kJ/mol   activation energy 295 ± 2 kJ/mol
  CO[Si](C)(CO)CO   ΔE = 22 ± 2 kJ/mol   activation energy 362 ± 2 kJ/mol
  C=O.COC[SiH](C)O   ΔE = 99 ± 2 kJ/mol   activation energy 437 ± 2 kJ/mol  (loss of formaldehyde)

---

Reactions of O=C=C=NSCC=S
  [O+]#C/C=N/S/C=C\[S-]   ΔE = -25 ± 3 kJ/mol   activation energy 65 ± 3 kJ/mol  ([1,4] hydrogen shift)

---

Reactions of C=NN(CC)CO
  C=O.CC/N=N/C   ΔE = 73 ± 2 kJ/mol   activation energy 167 ± 2 kJ/mol  (loss of formaldehyde)
  C=NNCC.C=O   ΔE = 82 ± 2 kJ/mol   activation energy 188 ± 2 kJ/mol  (loss of formaldehyde)
  C/N=N/CO.C=C   ΔE = 90 ± 2 kJ/mol   activation energy 229 ± 2 kJ/mol  (loss of ethylene)
  C#N.CCNCO   ΔE = -41 ± 2 kJ/mol   activation energy 242 ± 2 kJ/mol  (loss of hydrogen cyanide)
  C=O.CC/N=N\C   ΔE = 111 ± 2 kJ/mol   activation energy 258 ± 2 kJ/mol  (loss of formaldehyde)
  C/N=N\CO.C=C   ΔE = 137 ± 2 kJ/mol   activation energy 297 ± 2 kJ/mol  (loss of ethylene)

---

Reactions of CC(S)NCSN
  CC([S-])[NH2+]CSN   ΔE = 84 ± 2 kJ/mol   activation energy 131 ± 2 kJ/mol  ([1,3] hydrogen shift)
  C/C=N\CSN.S   ΔE = 78 ± 2 kJ/mol   activation energy 164 ± 2 kJ/mol  (loss of hydrogen sulfide)
  C/C=N/CSN.S   ΔE = 64 ± 2 kJ/mol   activation energy 173 ± 2 kJ/mol  (loss of hydrogen sulfide)
  C=CS.NCSN   ΔE = 96 ± 2 kJ/mol   activation energy 315 ± 2 kJ/mol
  C.NSCNC=S   ΔE = 12 ± 2 kJ/mol   activation energy 369 ± 9 kJ/mol  (loss of methane)

---

Reactions of C=CCC1NS1.O/C=C1\CCS1
  C[C@@H](C[C@H]1NS1)[C@@]1(C=O)CCS1   ΔE = -156 ± 4 kJ/mol   activation energy 103 ± 4 kJ/mol  (addition)
  C[C@@H](C[C@@H]1NS1)[C@H](O)C1=CCS1   ΔE = -107 ± 4 kJ/mol   activation energy 140 ± 4 kJ/mol  (addition)

---

Reactions of C=C(N)CSC.COC#CC=S
  COC(=C=CS)CC(=N)CSC   ΔE = -139 ± 4 kJ/mol   activation energy 42 ± 4 kJ/mol  (addition)
  C=C(N)C(SC)C(=C=CS)OC   ΔE = -122 ± 4 kJ/mol   activation energy 214 ± 4 kJ/mol  (addition)

---

Reactions of C=C(S)C(=O)C(C)C(C)=C=O
  CC1=C([O-])CC(=[SH+])C(=O)C1C   ΔE = 26 ± 3 kJ/mol   activation energy 73 ± 3 kJ/mol  (ring closure (ring of 6))
  CC(=C=O)[C@@H](C)[C@@]1(O)CC1=S   ΔE = 128 ± 3 kJ/mol   activation energy 164 ± 3 kJ/mol
  CC(=C=O)C(C)/C(O)=C1\CS1   ΔE = 70 ± 3 kJ/mol   activation energy 176 ± 9 kJ/mol
  C=C1C(=O)O[C@@H](C(=C)S)[C@H]1C   ΔE = -75 ± 3 kJ/mol   activation energy 266 ± 3 kJ/mol
  CC(=C=O)[C@@H]1C[C@](C)(S)C1=O   ΔE = 12 ± 3 kJ/mol   activation energy 278 ± 9 kJ/mol

---

Reactions of NCOC(CN)CF
  C=N.NCC(O)CF   ΔE = 63 ± 2 kJ/mol   activation energy 241 ± 2 kJ/mol
  C=C(CN)OCN.F   ΔE = 30 ± 2 kJ/mol   activation energy 289 ± 2 kJ/mol  (loss of hydrogen fluoride)
  NC/C=C/F.NCO   ΔE = 70 ± 2 kJ/mol   activation energy 304 ± 2 kJ/mol
  NCOCC(F)CN   ΔE = 2 ± 2 kJ/mol   activation energy 314 ± 2 kJ/mol
  N/C=C/CF.NCO   ΔE = 45 ± 2 kJ/mol   activation energy 314 ± 2 kJ/mol
  NC/C=C\F.NCO   ΔE = 69 ± 2 kJ/mol   activation energy 332 ± 2 kJ/mol

---

Reactions of COC(CS)NCF
  C=NC(CS)OC.F   ΔE = 58 ± 2 kJ/mol   activation energy 182 ± 2 kJ/mol  (loss of hydrogen fluoride)
  CO.FC/N=C/CS   ΔE = 65 ± 2 kJ/mol   activation energy 228 ± 2 kJ/mol  (loss of methanol)
  CO.FC/N=C\CS   ΔE = 85 ± 2 kJ/mol   activation energy 246 ± 2 kJ/mol  (loss of methanol)
  C=C(NCF)OC.S   ΔE = 57 ± 2 kJ/mol   activation energy 334 ± 9 kJ/mol  (loss of hydrogen sulfide)

---

Reactions of CN[C@@](C)(O)[C@H](C)OC
  CN.COC(C)C(C)=O   ΔE = 49 ± 3 kJ/mol   activation energy 153 ± 3 kJ/mol  (loss of methylamine)
  C/N=C(\C)C(C)OC.O   ΔE = 46 ± 3 kJ/mol   activation energy 209 ± 3 kJ/mol  (loss of water)
  CN/C(C)=C(/C)OC.O   ΔE = 67 ± 3 kJ/mol   activation energy 212 ± 3 kJ/mol  (loss of water)
  CCOC.CNC(C)=O   ΔE = -9 ± 3 kJ/mol   activation energy 333 ± 3 kJ/mol
  C/N=C(\C)O.CCOC   ΔE = 46 ± 3 kJ/mol   activation energy 413 ± 3 kJ/mol

---

Reactions of C/C=C(\CC(C)=C=N)SC
  C=C[C@@]1(SC)C[C@@]1(C)C=N   ΔE = -1 ± 3 kJ/mol   activation energy 182 ± 3 kJ/mol
  C/C=C(\CC(C)C#N)SC   ΔE = -114 ± 3 kJ/mol   activation energy 212 ± 3 kJ/mol
  C=C[C@@H](C[C@@H](C)C#N)SC   ΔE = -106 ± 3 kJ/mol   activation energy 266 ± 3 kJ/mol
  CC=C=CC(C)=C=N.CS   ΔE = 133 ± 3 kJ/mol   activation energy 364 ± 3 kJ/mol  (loss of methanethiol)

---

Reactions of CCNC(O)(Cl)CC
  CC/[NH+]=C(\O)CC.[Cl-]   ΔE = -7 ± 2 kJ/mol   activation energy 38 ± 2 kJ/mol  (dissociation)
  CC/N=C(/Cl)CC.O   ΔE = 65 ± 2 kJ/mol   activation energy 259 ± 2 kJ/mol  (loss of water)